Calculated reaction energies (electronic energies, gas phase; products apart; from a machine-learned potential, ±3 kJ/mol)

Reactant: F[C@H](Cl)O[C@H]1PN2N[C@H]12
Product: N[C@H]1N=P[C@@H]1O[C@H](F)Cl
Reaction energy: -133 kJ/mol

Reactant: F[C@H](Cl)O[C@H]1PN2N[C@H]12
Product: C1=PN2NC12.OC(F)Cl
Reaction energy: 72 kJ/mol

Reactant: F[C@H](Cl)O[C@H]1PN2N[C@H]12
Product: NN1C=C(OC(F)Cl)P1
Reaction energy: -9 kJ/mol